Computed activation energies (gas phase, electronic energies; closed-shell steps only; machine-learned potential)

reactant: OB(O)O[CH2:1][CH2:2][F:3]
product: OB(O)O[CH:1]=[CH2:2].[FH:3]
bonds: broken C1–H4, C2–F3; formed F3–H4
barrier: 65.0 ± 0.5 kcal/mol

reactant: O[B:3](O)[O:2][CH2:1]CF
product: FC[CH:1]=[O:2].O[BH:3]O
bonds: broken C1–H4, O2–B3; formed B3–H4
barrier: 75.6 ± 0.5 kcal/mol

reactant: OB(O)[O:2][CH2:1][CH2:3]F
product: F[CH:3]=[CH2:1].OB(O)[OH:2]
bonds: broken C1–O2, C3–H4; formed O2–H4
barrier: 75.8 ± 0.5 kcal/mol

reactant: O[B:1](OC[CH2:3]F)[OH:2]
product: O[B:1]1OC[CH:3]1F.[OH2:2]
bonds: broken B1–O2, C3–H4; formed B1–C3, O2–H4
barrier: 84.7 ± 0.5 kcal/mol

reactant: O[B:3]([O:2][CH2:1]CF)[OH:4]
product: FC[CH:1]=[O:2].O[B:3]=[O:4].[H:5][H:6]
bonds: broken C1–H5, O2–B3, O4–H6; formed H5–H6
barrier: 85.2 ± 0.6 kcal/mol


reactant: C1C[C@H]2C[C@@H](C1)[CH2:2][C@@H:1]2[Cl:3]
product: C1C[C@H]2C[C@@H](C1)[CH:2]=[CH:1]2.[ClH:3]
bonds: broken C1–Cl3, C2–H4; formed Cl3–H4
barrier: 58.2 ± 0.6 kcal/mol

reactant: C1C[C@@H]2C[C@H:1](C1)[C@@H:2]([Cl:3])C2
product: C1CC2C[C:1](=[CH:2]C2)C1.[ClH:3]
bonds: broken C1–H4, C2–Cl3; formed Cl3–H4
barrier: 71.2 ± 0.7 kcal/mol


reactant: CC1[SiH2]CS[CH:1]=C1[OH:2]
product: CC1[SiH2]CS[CH2:1]C1=[O:2]
bonds: broken O2–H3; formed C1–H3
barrier: 53.1 ± 0.6 kcal/mol

reactant: C[CH:1]1C(O)=C[S:4][CH2:3][SiH2:2]1
product: C/[CH:1]=C(/O)C=[S:4].[SiH2:2]=[CH2:3]
bonds: broken C1–Si2, C3–S4
barrier: 66.8 ± 0.6 kcal/mol

reactant: CC1[SiH2]CS[CH:1]=[C:2]1[OH:3]
product: CC1[SiH2]CS[C:1]#[C:2]1.[OH2:3]
bonds: broken C1–H4, C2–O3; formed O3–H4
barrier: 74.5 ± 0.6 kcal/mol

reactant: C[CH:1]1[SiH2][CH2:2][S:3]C=C1O
product: C/[C:1]([SiH2][CH3:2])=C(\O)C=[S:3]
bonds: broken C1–H4, C2–S3; formed C2–H4
barrier: 78.6 ± 2.1 kcal/mol

reactant: C[CH:1]1[SiH2]CSC=[C:2]1[OH:3]
product: C[C:1]1=[C:2]=CSC[SiH2]1.[OH2:3]
bonds: broken C1–H4, C2–O3; formed O3–H4
barrier: 81.1 ± 0.6 kcal/mol

reactant: C[CH:1]1[SiH2]CSC=[C:2]1[OH:3]
product: C[CH2:1][SiH2]CSC=[C:2]=[O:3]
bonds: broken C1–C2, O3–H4; formed C1–H4
barrier: 85.3 ± 0.6 kcal/mol


reactant: SCCC[CH2:3][NH:2][NH2:1]
product: SCCC[CH:3]=[NH:2].[NH3:1]
bonds: broken N1–N2, C3–H4; formed N1–H4
barrier: 73.5 ± 0.5 kcal/mol


reactant: C=[C:1]1C(/C=C/C)=C[NH:2]1
product: C=[C:1]=C(C=[NH:2])/C=C/C
bonds: broken C1–N2
barrier: 32.0 ± 0.6 kcal/mol

reactant: C/[CH:2]=C/C1=CNC1=[CH2:1]
product: C[CH:2]1C=C2[CH-][NH+]=C2[CH2:1]1
bonds: formed C1–C2
barrier: 69.7 ± 0.6 kcal/mol

reactant: C=C1C(/C=[CH:2]/C)=C[NH:1]1
product: C=C1/C(=C\[CH2:2]C)C=[N:1]1
bonds: broken N1–H3; formed C2–H3
barrier: 85.8 ± 0.7 kcal/mol


reactant: CCS[C:1]1([Cl:2])OCO[CH2:3]1
product: CCS[C:1]1=[CH:3]OCO1.[ClH:2]
bonds: broken C1–Cl2, C3–H4; formed Cl2–H4
barrier: 31.5 ± 0.7 kcal/mol

reactant: CCS[C:1]1([Cl:2])OCO[CH2:3]1
product: CCS[C@@H:1]1OCO[C@@H:3]1[Cl:2]
bonds: broken C1–Cl2, C3–H4; formed C1–H4, Cl2–C3
barrier: 64.8 ± 0.6 kcal/mol

reactant: ClC1([S:3][CH2:2][CH3:1])COCO1
product: ClC1([SH:3])COCO1.[CH2:1]=[CH2:2]
bonds: broken C1–H4, C2–S3; formed S3–H4
barrier: 73.7 ± 0.6 kcal/mol

reactant: CCS[C:1]1(Cl)[CH2:2]OC[O:3]1
product: CCS/[C:1](Cl)=[CH:2]/OC[OH:3]
bonds: broken C1–O3, C2–H4; formed O3–H4
barrier: 75.7 ± 0.6 kcal/mol


reactant: CC1CCCC=C1C([OH:1])=[S:2]
product: CC1CCCC=C1C(=[O:1])[SH:2]
bonds: broken O1–H3; formed S2–H3
barrier: 28.0 ± 0.7 kcal/mol

reactant: CC1CCC[CH:1]=[C:2]1C([OH:3])=[S:4]
product: C[C@H]1CCC[CH2:1][C@@:2]12C(=[O:3])[S:4]2
bonds: broken O3–H5; formed C1–H5, C2–S4
barrier: 57.5 ± 0.7 kcal/mol

reactant: CC1CCC[CH:1]=[C:2]1C([OH:3])=[S:4]
product: C[C@H]1CCC[CH2:1][C@:2]12C(=[O:3])[S:4]2
bonds: broken O3–H5; formed C1–H5, C2–S4
barrier: 59.0 ± 0.7 kcal/mol

reactant: C[CH:1]1[CH2:2]CCC=[C:3]1C(O)=[S:4]
product: C/[CH:1]=[CH:2]/CCC=[C:3]=C(O)[SH:4]
bonds: broken C1–C3, C2–H5; formed S4–H5
barrier: 90.7 ± 0.7 kcal/mol


reactant: CC1=C(C([OH:1])=[S:2])CCC1O
product: CC1=C(C(=[O:1])[SH:2])CCC1O
bonds: broken O1–H3; formed S2–H3
barrier: 28.4 ± 0.7 kcal/mol

reactant: OC(C1=C([CH3:1])C(O)CC1)=[S:2]
product: O/C(=C1\CCC(O)C1=[CH2:1])[SH:2]
bonds: broken C1–H3; formed S2–H3
barrier: 35.9 ± 0.7 kcal/mol

reactant: C[C:1]1=[C:2](C([OH:3])=[S:4])CCC1O
product: C[C@H:1]1[C@@H](O)CC[C@:2]12C(=[O:3])[S:4]2
bonds: broken O3–H5; formed C1–H5, C2–S4
barrier: 58.7 ± 0.7 kcal/mol

reactant: OC1CCC([C:2](=S)[OH:3])=C1[CH3:1]
product: OC1CCC(=[C:2]=S)C1=[CH2:1].[OH2:3]
bonds: broken C1–H4, C2–O3; formed O3–H4
barrier: 64.2 ± 0.7 kcal/mol

reactant: CC1=C(C(O)=S)[CH2:1]C[CH:2]1[OH:3]
product: CC1=[CH:2]C[CH:1]=C1C(O)=S.[OH2:3]
bonds: broken C1–H4, C2–O3; formed O3–H4
barrier: 72.8 ± 0.7 kcal/mol